Loss of ethylene, calculated (electronic energies, gas phase; products apart; closed-shell steps only; from a machine-learned potential, ±0.6 kcal/mol)

(reaction energy, barrier; kcal/mol)
C=C=C(N)C#COCC | C=C.C=C=C(N)C=C=O | -13 | 34
CCN1N=C1C | C=C.CC1N=N1 | 10 | 50
C=C(CC)P(N)CC | C=C.CC/C(C)=P/N | 26 | 51
CC[C@H](C=N)[C@H](CN)SN | C=C.N/C=C/C(CN)SN | 26 | 57
C/C=N/N(C)CC | C=C.CC/N=N/C | 23 | 57
CCN(C)/N=C\F | C/N=N/CF.C=C | 25 | 58
CCON=C=C1CNNC1 | C=C.O=NC=C1CNNC1 | 19 | 58
CCC(F)(CC)C(N)=C(C)C | C=C.CC/C(F)=C(\N)C(C)C | 29 | 64
CCC(C)(Cl)/C(O)=C/N | C/C(Cl)=C(/O)CN.C=C | 31 | 65
CCNC(F)OCC | C=C.CCNC(O)F | 18 | 69
C/C=N/N(C)CC | C/C=N/NC.C=C | 23 | 73
C=C[C@]1(O)CCO[C@@]1(C)O | C=C.CC1(O)OCCC1=O | 17 | 90